Partners for CC(=O)OCC=O: lowest calculated barriers found (gas phase, no zero-point energy; relative to separate molecules; from a machine-learned potential)

| partner | products | barrier (kcal/mol) | reaction energy (kcal/mol) |
|---|---|---|---|
| nitrone | CC(=O)OCC1OCN(C)O1 | 5.7 ± 0.8 | -19.9 ± 0.8 |
| formonitrile oxide | CC(=O)OCC1OC=NO1 | 14.2 ± 0.7 | -36.4 ± 0.7 |
| phenol | CC(=O)OC[C@H](O)[C@@H]1C=CC=CC1=O | 22.5 ± 0.6 | +0.1 ± 0.6 |
| hydrazine | CC(=O)OCC(O)NN | 25.1 ± 0.6 | -19.0 ± 0.6 |
| ethanol | CCOC(O)COC(C)=O | 29.6 ± 0.4 | -17.6 ± 0.4 |
| hydrogen fluoride | CC(O)(F)OCC=O | 32.6 ± 0.6 | +0.1 ± 0.6 |
| silane | C[C@H]1OC[C@H](O[SiH3])O1 | 33.0 ± 0.6 | -32.8 ± 0.6 |
| pyridine | CC(=O)OC[C@H]1O[C@@H]2C=C[C@H]1N=C2 | 36.0 ± 0.9 | +14.7 ± 0.9 |
| cyclopentadiene | CC(=O)OCC(=O)C1C=CCC1 | 36.8 ± 0.5 | -26.2 ± 0.5 |
| 1-methoxybutadiene | C/C=C\C(OC)C(=O)COC(C)=O | 38.5 ± 0.5 | -23.1 ± 0.5 |